[1,2] shift of a group: 6 computed examples (gas phase, no zero-point energy; closed-shell steps only; machine-learned potential)

(reaction energy, barrier; kcal/mol)
- O=C(S)CC(=O)[N+](=O)[O-] → O=NOC(=O)CC(=O)S: -12.8 ± 0.6, 30.5 ± 0.6
- N#CCC(=O)CC(=O)[N+](=O)[O-] → N#CCC(=O)CC(=O)ON=O: -14.2 ± 0.8, 30.9 ± 0.8
- NC1=CC(=O)OC1([O-])F → NC1(F)C=C([O-])OC1=O: +4.3 ± 0.6, 8.9 ± 0.6
- OCPS → C=[PH](O)S: +4.7 ± 0.3, 70.5 ± 0.3
- ClC1=C=C2SCC2=CS1 → Cl[S+]1C#C[C-]2SCC2=C1: +39.2 ± 0.6, 51.1 ± 0.7
- O=C1BOC1F → [O+]#C[BH-]1OC1F: +4.8 ± 0.5, 24.2 ± 0.4